[1,3] shift of a group, calculated (gas phase, electronic energies; closed-shell steps only)

(reaction energy, barrier; kcal/mol)
C=C1CP(OC)N1 → COP1CC(=N)C1: +6.5 ± 0.5, 45.4 ± 0.5
NCC(O)C#C[SiH3] → NCC([SiH3])=C=CO: +7.1 ± 0.5, 67.4 ± 0.5
CO/C(O)=C(/C)N(N)S → CC(C)(C(=O)O)N(N)S: -42.1 ± 0.6, 68.2 ± 0.6
OB(O)/C=C/CCl → C=CC(Cl)B(O)O: +2.7 ± 0.5, 53.4 ± 0.5
OB(O)/C=C/C(F)(F)F → OB(O)C(F)C=C(F)F: +18.7 ± 0.6, 78.4 ± 0.7
CSC#CN(C)O → CN=C=C(O)SC: -42.4 ± 0.5, 40.4 ± 2.1
C=C=C(O)OC(O)=S → C=C(C(=O)O)C(O)=S: -50.9 ± 0.6, 37.0 ± 0.7
N#CC1(N=C=S)COC1 → N#CC(=S)N=C1COC1: +15.6 ± 0.6, 79.1 ± 0.6